Loss of ketene: 15 computed examples (gas phase, no zero-point energy; products apart; closed-shell steps only)

(reaction energy, barrier; kcal/mol)
CC(=O)OC([SiH3])CC(N)=O>>C=C=O.NC(=O)CC(O)[SiH3]  38.7 ± 0.7  77.2 ± 0.7
CC(=O)OC(CCO)CP(C)C>>C=C=O.CP(C)CC(O)CCO  42.5 ± 0.8  81.8 ± 0.8
CC(=O)OC(CCF)C(=O)O>>C=C=O.O=C(O)C(O)CCF  38.6 ± 0.8  75.4 ± 0.8
C=CCC(C)OC(C)=O>>C=C=O.C=CCC(C)O  39.5 ± 0.4  77.6 ± 0.4
CC(=O)OC(C)C#N>>C=C=O.CC(O)C#N  38.7 ± 0.6  74.7 ± 0.6
CC(=O)OC(CCl)C(N)=O>>C=C=O.NC(=O)C(O)CCl  36.8 ± 0.7  68.8 ± 0.7
CC(=O)OC(CO)CC#N>>C=C=O.N#CCC(O)CO  38.2 ± 0.7  77.3 ± 0.7
CC(=O)O[C@H](C)[C@@H]1CO1>>C=C=O.C[C@@H](O)[C@@H]1CO1  38.4 ± 0.4  76.8 ± 0.4
CC(=O)OC(CC(F)(F)F)c1cccs1>>C=C=O.OC(CC(F)(F)F)c1cccs1  39.4 ± 1.1  77.9 ± 1.1
CC(=O)OC(CN)CB(O)O>>C=C=O.NCC(O)CB(O)O  39.6 ± 0.8  83.1 ± 0.8
C=C(C)C(CC(=O)O)OC(C)=O>>C=C(C)C(O)CC(=O)O.C=C=O  39.3 ± 0.5  76.7 ± 0.5
CC(=O)OCC(F)OC(C)=O>>C=C=O.CC(=O)OC(F)CO  38.9 ± 0.8  76.3 ± 0.8
CC(=O)OCC(CO)OC(C)=O>>C=C=O.CC(=O)OCC(O)CO  38.8 ± 0.5  76.7 ± 0.5
CC(=O)OC(C)C(N)=O>>C=C=O.CC(O)C(N)=O  38.7 ± 0.6  77.2 ± 0.6
CC(=O)OC(C)O>>C=C=O.CC(O)O  40.6 ± 0.3  79.7 ± 0.3